Calculated reactions (electronic energies, gas phase; reactants and products apart; closed-shell steps only)

O=C(O)[c:1]1nno[cH:2]1.OC/[CH:4]=C(\F)[NH2:3]>>O=C(O)[C@H:1]1N=NO[C@@H:2]1[C@@H:4](CO)C(F)=[NH:3]
broken N3-H5; formed C1-H5, C2-C4
Ea = 103 ± 4 kJ/mol, energy change -51 ± 4 kJ/mol

N/[C:3](F)=[CH:4]/CO.OC(c1nno[cH:2]1)=[O:1]>>N[C@:3]1(F)[C@H:2]2ON=NC2=C(O)[O:1][C@H:4]1CO
formed O1-C4, C2-C3
Ea = 156 ± 4 kJ/mol, energy change 8 ± 4 kJ/mol

O=C(O)c1co[n:1][n:2]1.OC/[CH:4]=C(\F)[NH2:3]>>O=C(O)C1=CO[NH:1][N:2]1[CH:4](CO)C(F)=[NH:3]
broken N3-H5; formed N1-H5, N2-C4
Ea = 170 ± 4 kJ/mol, energy change 50 ± 4 kJ/mol

N/[C:3](F)=[CH:4]/CO.c1onnc1C(=[O:1])[OH:2]>>N[C@@H:3](F)[C@H:4](CO)[O:1]C(c1conn1)=[O:2]
broken O2-H5; formed O1-C4, H5-C3
Ea = 189 ± 4 kJ/mol, energy change -59 ± 4 kJ/mol

N/[C:3](F)=C/[CH2:4]O.O[C:2](c1conn1)=[O:1]>>N[C:3](F)(/C=[CH:4]\O)[C:2](O)(c1conn1)[OH:1]
broken C4-H5; formed O1-H5, C2-C3
Ea = 198 ± 4 kJ/mol, energy change -29 ± 4 kJ/mol

* * *

CN(C)[C:4]#C[C:2]([SiH2:1]C)=[NH:3]>>C[N+](C)=[CH:4]C#[C:2][NH:3][SiH-:1]C
broken Si1-C2, Si1-H5; formed Si1-N3, C4-H5
Ea = 206 ± 3 kJ/mol, energy change 97 ± 3 kJ/mol

CN(C)C#CC([SiH2:1]C)=[NH:2]>>CN(C)C#C/C(=[SiH:1]/C)[NH2:2]
broken Si1-H3; formed N2-H3
Ea = 220 ± 3 kJ/mol, energy change 91 ± 3 kJ/mol

C[SiH2][C:1](=[NH:2])[C:3]#CN(C)C>>CN(C)C#[CH:3].C[SiH2][C:1]#[N:2]
broken C1-C3, N2-H4; formed C3-H4
Ea = 343 ± 3 kJ/mol, energy change 7 ± 3 kJ/mol

* * *

FC1NC[NH:1]C1=[S:2]>>FC1NC[N:1]=C1[SH:2]
broken N1-H3; formed S2-H3
Ea = 177 ± 2 kJ/mol, energy change 30 ± 2 kJ/mol

S=C1NC[NH:3][CH:2]1[F:1]>>S=C1NC[N:3]=[CH:2]1.[FH:1]
broken F1-C2, N3-H4; formed F1-H4
Ea = 180 ± 2 kJ/mol, energy change 17 ± 2 kJ/mol

FC1C(=S)[NH:2]C[NH:1]1>>FC1C([S-])=[N:2]C[NH2+:1]1
broken N2-H3; formed N1-H3
Ea = 297 ± 2 kJ/mol, energy change 155 ± 2 kJ/mol

F[CH:1]1NCNC1=[S:2]>>F[C:1]1=C([SH:2])NCN1
broken C1-H3; formed S2-H3
Ea = 318 ± 2 kJ/mol, energy change 104 ± 2 kJ/mol

FC1[NH:1]CN[C:2]1=[S:3]>>F[C@@H]1[N:1]2CN[C@:2]12[SH:3]
broken N1-H4; formed N1-C2, S3-H4
Ea = 390 ± 2 kJ/mol, energy change 240 ± 2 kJ/mol

* * *

CC(C)=C1CCC[C:2]([CH3:1])=[CH:3]1>>CC(C)=C1CCC[C@@H:2]2[CH2:1][C@H:3]12
broken C1-H4; formed C1-C3, C2-H4
Ea = 315 ± 9 kJ/mol, energy change 60 ± 2 kJ/mol

* * *

O=N[C:5]#[C:6]CF.O=[C:1]=[C:2](N1C=NO1)[N:3]=[O:4]>>O=N[C:5]1=[C:6](CF)[O:4][N:3]2[C:1](=O)[C:2]21N1C=NO1
formed C1-N3, C2-C5, O4-C6
Ea = 88 ± 9 kJ/mol, energy change -192 ± 4 kJ/mol

* * *

CC1O[SiH2:3]S1.CP1C[C:2]1=[CH2:1]>>C[C@@H]1O[Si@H:3]([C@:2]2([CH3:1])CP2C)S1
broken Si3-H4; formed C1-H4, C2-Si3
Ea = 108 ± 3 kJ/mol, energy change -194 ± 3 kJ/mol

CC1O[SiH2:3][S:4]1.CP1C[C:2]1=[CH2:1]>>C[C@@H]1O[SiH2:3][CH2:1][C@:2]2(CP2C)[S:4]1
broken Si3-S4; formed C1-Si3, C2-S4
Ea = 148 ± 3 kJ/mol, energy change -140 ± 3 kJ/mol

CC1O[SiH2:4]S1.C[P:3]1C[C:2]1=[CH2:1]>>C[C@@H]1O[Si@H:4]([CH:2]2C[P:3](C)[CH2:1]2)S1
broken C2-P3, Si4-H5; formed C1-P3, C2-Si4, C2-H5
Ea = 151 ± 3 kJ/mol, energy change -188 ± 3 kJ/mol